Calculated reaction path (gas phase, no zero-point energy; ±3 kJ/mol)

CCC(N)(F)/N=C/CCl → CCC(=N)/N=C/CCl.F (loss of hydrogen fluoride)

19
reactant, positions in Å
C -0.08 0.26 2.78
C 0.55 0.17 1.40
C -0.45 0.30 0.27
N -1.23 1.48 0.36
F -1.30 -0.84 0.36
N 0.24 0.32 -0.99
C 0.17 -0.70 -1.74
C 0.90 -0.69 -3.04
Cl 1.99 -2.11 -3.12
H -0.50 1.25 2.96
H 0.68 0.09 3.55
H -0.86 -0.49 2.91
H 1.06 -0.79 1.27
H 1.29 0.96 1.26
H -1.84 1.44 1.17
H -1.79 1.60 -0.47
H -0.40 -1.59 -1.49
H 1.49 0.21 -3.14
H 0.21 -0.79 -3.88

19
transition state, 145 kJ/mol above the reactant
C -0.05 0.33 2.78
C 0.67 0.27 1.44
C -0.18 0.59 0.26
N -1.34 1.20 0.38
F -1.86 -1.10 -0.26
N 0.39 0.43 -0.95
C 0.19 -0.56 -1.73
C 0.91 -0.60 -3.04
Cl 1.99 -2.03 -3.04
H -0.38 1.34 3.02
H 0.62 0.01 3.57
H -0.91 -0.34 2.77
H 1.06 -0.73 1.25
H 1.53 0.94 1.42
H -1.70 1.25 1.31
H -2.01 0.84 -0.31
H -0.53 -1.32 -1.41
H 1.52 0.28 -3.19
H 0.21 -0.74 -3.85

19
product, -2 kJ/mol relative to the reactant
C 0.15 0.60 2.96
C 0.85 0.43 1.62
C -0.08 0.36 0.44
N -1.35 0.45 0.45
F -2.60 0.24 -1.83
N 0.58 0.26 -0.80
C 0.22 -0.67 -1.58
C 0.78 -0.77 -2.95
Cl 1.56 -2.36 -3.16
H -0.42 1.53 2.99
H 0.88 0.65 3.76
H -0.52 -0.23 3.17
H 1.45 -0.48 1.61
H 1.54 1.25 1.43
H -1.71 0.57 1.39
H -2.22 0.36 -0.97
H -0.52 -1.42 -1.29
H 1.53 0.00 -3.12
H -0.02 -0.70 -3.69

Bond lengths, start to saddle to product (Å; atoms in order): C3-F5 1.42, 2.44, 3.40; N4-H16 1.01, 1.02, 1.67; F5-H16 2.63, 1.95, 0.95


CC/N=C(/O)C(C)C → CCNC(=O)C(C)C ([1,3] hydrogen shift)

21
reactant, positions in Å
C 1.43 -0.93 -2.14
C 0.23 -1.47 -1.38
N 0.50 -1.50 0.05
C 0.15 -0.53 0.79
O 0.42 -0.61 2.12
C -0.56 0.75 0.45
C -2.00 0.69 0.95
C 0.18 1.96 1.02
H 2.32 -1.51 -1.89
H 1.61 0.11 -1.87
H 1.26 -0.99 -3.21
H -0.67 -0.90 -1.63
H 0.04 -2.50 -1.69
H 0.84 -1.47 2.24
H -0.57 0.84 -0.64
H -2.54 -0.14 0.51
H -2.01 0.57 2.03
H -2.52 1.62 0.70
H -0.32 2.87 0.71
H 0.19 1.92 2.11
H 1.21 2.00 0.67

21
transition state, 131 kJ/mol above the reactant
C 1.52 -1.09 -2.08
C 0.29 -1.57 -1.32
N 0.45 -1.41 0.11
C 0.10 -0.40 0.86
O 0.45 -0.67 2.07
C -0.61 0.87 0.48
C -2.05 0.80 0.98
C 0.13 2.07 1.06
H 2.41 -1.62 -1.74
H 1.68 -0.03 -1.92
H 1.40 -1.26 -3.15
H -0.60 -1.02 -1.65
H 0.11 -2.62 -1.52
H 0.83 -1.70 1.35
H -0.61 0.94 -0.61
H -2.58 -0.05 0.55
H -2.07 0.70 2.06
H -2.58 1.71 0.70
H -0.38 2.99 0.78
H 0.15 2.00 2.15
H 1.15 2.12 0.71

21
product, -46 kJ/mol relative to the reactant
C 1.36 -0.95 -1.97
C 0.20 -1.54 -1.19
N 0.38 -1.49 0.25
C 0.19 -0.42 1.07
O 0.50 -0.48 2.25
C -0.48 0.82 0.49
C -1.96 0.78 0.86
C 0.19 2.07 1.04
H 2.28 -1.46 -1.73
H 1.49 0.11 -1.73
H 1.19 -1.03 -3.04
H -0.74 -1.05 -1.46
H 0.07 -2.59 -1.46
H 0.84 -2.26 0.70
H -0.39 0.82 -0.60
H -2.45 -0.11 0.46
H -2.07 0.76 1.95
H -2.48 1.65 0.47
H -0.32 2.96 0.67
H 0.16 2.07 2.12
H 1.24 2.12 0.73

Bond lengths, start to saddle to product (Å; atoms in order): O5-H14 0.97, 1.32, 2.39; N3-H14 2.22, 1.33, 1.01